Loss of hydrogen fluoride, calculated reaction energy (electronic energies, gas phase; products apart; closed-shell steps only)

reaction energy in kcal/mol
C#CCC(C)F | C#C/C=C/C.F | 13.0 ± 0.4
CCCC(N)F | CCCC=N.F | 17.2 ± 0.4
CCCC(F)c1ccncc1 | CC/C=C/c1ccncc1.F | 10.9 ± 0.8
C#CCC(F)CC(C)C | C#CC/C=C/C(C)C.F | 14.5 ± 0.6
CCCC(F)C(C)(C)C | CC/C=C/C(C)(C)C.F | 14.6 ± 0.6
CC(C)(C)CCF | CC1(C)CCC1.F | 15.7 ± 0.5
C#CCCC(F)CF | C#CCC/C=C\F.F | 14.0 ± 0.6
CC(C)(C)CCF | C=CC(C)(C)C.F | 12.0 ± 0.5
C[C@H](F)[C@@H]1CO1 | C=CC1CO1.F | 15.0 ± 0.4
CC(F)C1CC1 | C=CC1CC1.F | 16.3 ± 0.4
CC(C)(C)C(F)CCO | CC(C)(C)/C=C\CO.F | 20.0 ± 0.6
F[C@]12C[C@H](CO1)CS2 | F.[C]1OC[C@@H]2CS[C@H]12 | 65.5 ± 0.6
CC(F)CCl | C/C=C/Cl.F | 15.2 ± 0.4
C#CCCC(F)[SiH3] | C#CC/C=C/[SiH3].F | 7.6 ± 0.5
C=CCC(C)F | C=CCC=C.F | 17.4 ± 0.4
C=CCC(F)C(C)(C)C | C=C/C=C/C(C)(C)C.F | 10.1 ± 0.6
CS(=O)(=O)C(F)CC(F)F | CS(=O)(=O)C(F)/C=C/F.F | 23.1 ± 0.7
CCCC(F)C1CC1 | CCCC=C1CC1.F | 25.6 ± 0.6
O=C(O)CCC(F)c1cccs1 | F.O=C(O)C/C=C\c1cccs1 | 13.1 ± 0.8
N#CCC(F)CN | F.N#C/C=C\CN | 14.6 ± 0.5
C[C@]1(F)CPC[C@@H]2NC[C@@H]21 | CC1=CPC[C@@H]2NC[C@H]12.F | 13.7 ± 0.7
CC(=O)CC(F)CCO | CC(=O)/C=C/CCO.F | 12.2 ± 0.6
CCC(F)C=O | C/C=C/C=O.F | 7.7 ± 0.4
C#CC(F)CC(F)F | C#CC(F)/C=C/F.F | 23.2 ± 0.6
CC(F)[Si](C)(C)C | C=C[Si](C)(C)C.F | 10.6 ± 0.5